Partners for CC(=C=O)P(C)C: lowest calculated barriers found (gas phase, no zero-point energy; reactants and products apart; ±3 kJ/mol)

ammonia: C/C(=C(\N)O)P(C)C, barrier 117 kJ/mol, ΔE -69 kJ/mol
1,3-butadiene: CP(C)C1(C)CC=CCC1=O, barrier 134 kJ/mol, ΔE -179 kJ/mol
nitrone: C/C(=C1/OCN(C)O1)P(C)C, barrier 39 kJ/mol, ΔE -77 kJ/mol
hydrogen bromide: CC(C(=O)Br)P(C)C, barrier 37 kJ/mol, ΔE -111 kJ/mol
methanethiol: CSC(C)P(C)C.[C-]#[O+], barrier 197 kJ/mol, ΔE -73 kJ/mol